Calculated reactions, lowest barriers found (electronic energies, gas phase; products apart; closed-shell steps only; from a machine-learned potential, ±2 kJ/mol)

# COC1(C)CC=C=NC=N1
- CO/C(C)=N/C=N\C1=CC1: Ea = 138 kJ/mol, ΔE 34 kJ/mol
- CO/C(C)=N\C=N/C1=CC1: Ea = 157 kJ/mol, ΔE 56 kJ/mol
- C=CC1=NC1/N=C(/C)OC: Ea = 178 kJ/mol, ΔE -3 kJ/mol
- COC1(C)CC#CN=CN1: Ea = 245 kJ/mol, ΔE 48 kJ/mol
# C=C(CBr)C(C)O
- C[C@@H]1O[C@@]1(C)CBr: Ea = 283 kJ/mol, ΔE 25 kJ/mol
- C=CC(=C)CBr.O: Ea = 290 kJ/mol, ΔE 48 kJ/mol
- CC(=O)C(C)CBr: Ea = 291 kJ/mol, ΔE -67 kJ/mol
- C/C=C(\CO)CBr: Ea = 299 kJ/mol, ΔE 6 kJ/mol
- C=CCBr.CC=O: Ea = 371 kJ/mol, ΔE 64 kJ/mol
- C.C=C(C=O)CBr: Ea = 372 kJ/mol, ΔE 39 kJ/mol